Addition, calculated barrier and reaction energy (electronic energies, gas phase; relative to separate molecules; closed-shell steps only; from a machine-learned potential)

barrier, reaction energy in kcal/mol
- C/N=N\CNC.C=NC(=S)C#N → C/N=[N+](/C/N=C(\[S-])C#N)CNC: -0.2 ± 0.8, -13.0 ± 0.8
- C/N=c1\occ(O)s1.N=C([SiH3])CO → C/N=C1\O[C@@H]([C@@](N)([SiH3])CO)C(=O)S1: 4.7 ± 0.9, -40.3 ± 0.9
- C/C(=C\S)CS.FCNN=S → CC(C=S)(CS)N(S)NCF: 25.4 ± 0.8, -7.2 ± 0.8
- O=C(CS)CCl.OC1(CS)OP1 → O[C@@](CS)(CCl)SC[C@@]1(O)OP1: 29.9 ± 0.9, -13.1 ± 0.8
- CCC(C)Cl.FCC#CN=S → CCC(C)(Cl)/[SH]=N\C#CCF: 31.4 ± 2.1, -2.8 ± 2.1
- C/C(N)=N/O.O=C=NC(F)Br → CC(=N)N(O)/C(O)=N\C(F)Br: 31.8 ± 0.8, 4.1 ± 0.8
- C#CC(N)=C=O.O=CC(=O)CF → NC(=C=O)/C=C/O/C(C=O)=C/F: 39.6 ± 0.8, -23.1 ± 0.8
- CO/C=C(/C)O.SCS → COCC(C)(O)SCS: 43.1 ± 0.7, -18.1 ± 0.6
- COCNC=O.N/C=N\OC=O → COCN(C=O)C(O)O/N=C\N: 52.8 ± 0.9, -1.6 ± 0.8
- O=CS.SC1N=N1 → OC(S)N1N=C1S: 54.4 ± 0.5, 4.3 ± 0.5
- C=CPC.O=CCP → CPC(C)C(=O)CP: 55.4 ± 0.6, -30.5 ± 0.6
- C=C=C1CC1.CCOC(O)Br → CCOC(Br)OCC=C1CC1: 57.8 ± 0.8, -22.6 ± 0.8
- C=C1ON1CC.CNSC=O → CCN1O[C-]1C[NH+](C)SC=O: 59.0 ± 0.8, 42.2 ± 0.8
- C=NC(=C)OO.O=c1cco[nH]1 → C/N=C(/Cc1co[nH]c1=O)OO: 64.5 ± 0.8, -32.7 ± 0.8
- CC(N)CN=O.N=C1CCSC1 → C[C@@](N)(CN=O)[C@]1(N)CCSC1: 82.0 ± 0.8, -18.6 ± 0.8